Computed activation energies (electronic energies, gas phase; ±0.6 kcal/mol)

Reactant: N=C1O[C@H]2[C@@H]1N2CF
Product: N=C=CN(C=O)CF
Barrier: 34.7 kcal/mol

Reactant: N=C1O[C@H]2[C@@H]1N2CF
Product: NC1=CC(/N=C/F)O1
Barrier: 56.4 kcal/mol

Reactant: N=C1O[C@H]2[C@@H]1N2CF
Product: N#COC1CN1CF
Barrier: 85.3 kcal/mol